Calculated reactions, lowest barriers found (gas phase, no zero-point energy; relative to separate molecules; products apart, ions in contact; closed-shell steps only; machine-learned potential)

{
  "reactant": "C[C@@H](Cl)[C@](C)(CO)/N=C/N",
  "reactions_kcal_mol": [
    {
      "product": "C[C@@H](Cl)[C@](C)(CO)NC=N",
      "barrier": 48.5,
      "reaction_energy": 1.9,
      "error": 0.7,
      "type": "[1,3] hydrogen shift"
    },
    {
      "product": "C/C(=N\\CN)C(C)Cl.C=O",
      "barrier": 61.2,
      "reaction_energy": 30.2,
      "error": 0.7,
      "type": "loss of formaldehyde"
    },
    {
      "product": "C[C@@H](Cl)[C@]1(C)COC=N1.N",
      "barrier": 63.1,
      "reaction_energy": 2.8,
      "error": 0.7,
      "type": "loss of ammonia"
    },
    {
      "product": "C/C(CO)=N/CN.C=CCl",
      "barrier": 72.4,
      "reaction_energy": 39.1,
      "error": 0.7
    },
    {
      "product": "C=O.C[C@@H](Cl)[C@@H](C)/N=C/N",
      "barrier": 94.0,
      "reaction_energy": 20.3,
      "error": 0.7,
      "type": "loss of formaldehyde"
    }
  ]
}

* * *

{
  "reactant": "Cc1cc(F)n(C)n1",
  "reactions_kcal_mol": [
    {
      "product": "CC1=CC(C)(F)N=N1",
      "barrier": 62.2,
      "reaction_energy": 19.2,
      "error": 0.6,
      "type": "[1,5] shift of a group"
    },
    {
      "product": "Cc1cc(F)nn1C",
      "barrier": 66.2,
      "reaction_energy": -3.0,
      "error": 0.6,
      "type": "[1,5] shift of a group"
    },
    {
      "product": "C=N/N=C(C)\\C=C\\F",
      "barrier": 120.0,
      "reaction_energy": 33.7,
      "error": 0.6
    },
    {
      "product": "C=C=NN(C)C(=C)F",
      "barrier": 132.3,
      "reaction_energy": 56.9,
      "error": 0.6
    }
  ]
}

* * *

{
  "reactant": "CC[C@@H]1C[C@](C)(O)O1",
  "reactions_kcal_mol": [
    {
      "product": "CCC(O)CC(C)=O",
      "barrier": 39.4,
      "reaction_energy": -13.6,
      "error": 0.3
    }
  ]
}

* * *

{
  "reactant": "CSCC=[NH2+]",
  "reactions_kcal_mol": [
    {
      "product": "C=C[NH3+].C=S",
      "barrier": 50.5,
      "reaction_energy": 27.0,
      "error": 0.4
    },
    {
      "product": "C[SH+]CC=N",
      "barrier": 72.1,
      "reaction_energy": 18.8,
      "error": 0.4,
      "type": "[1,4] hydrogen shift"
    },
    {
      "product": "CS/C=C/[NH3+]",
      "barrier": 77.6,
      "reaction_energy": 9.5,
      "error": 0.3,
      "type": "[1,3] hydrogen shift"
    },
    {
      "product": "C.[NH2+]=CC=S",
      "barrier": 79.6,
      "reaction_energy": 26.8,
      "error": 2.0,
      "type": "loss of methane"
    },
    {
      "product": "C=[NH+]CSC",
      "barrier": 86.9,
      "reaction_energy": 12.8,
      "error": 0.3
    },
    {
      "product": "C1=[NH+]C1.CS",
      "barrier": 87.6,
      "reaction_energy": 58.3,
      "error": 0.4,
      "type": "loss of methanethiol"
    }
  ]
}

* * *

{
  "reactant": "CC(C)(Br)N=O.SCC#CCl",
  "reactions_kcal_mol": [
    {
      "product": "CC(C)(Br)[NH+]([O-])SCC#CCl",
      "barrier": 15.7,
      "reaction_energy": -2.9,
      "error": 0.8,
      "type": "addition"
    },
    {
      "product": "CC(C)(Br)N[O-].[SH+]=CC#CCl",
      "barrier": 28.1,
      "reaction_energy": 19.9,
      "error": 2.2,
      "type": "hydrogen transfer between molecules"
    }
  ]
}

* * *

{
  "reactant": "CC(=O)CC(=[NH2+])[SiH3]",
  "reactions_kcal_mol": [
    {
      "product": "C=C([NH3+])[SiH3].C=C=O",
      "barrier": 43.3,
      "reaction_energy": 35.1,
      "error": 0.5,
      "type": "loss of ketene"
    },
    {
      "product": "C=C(C)[OH2+].N#C[SiH3]",
      "barrier": 45.0,
      "reaction_energy": 24.3,
      "error": 0.5
    },
    {
      "product": "CC1CC(=[NH2+])[SiH2]O1",
      "barrier": 51.4,
      "reaction_energy": -26.2,
      "error": 0.6
    },
    {
      "product": "CC(=O)C([SiH3])C=[NH2+]",
      "barrier": 53.8,
      "reaction_energy": -3.9,
      "error": 0.5
    },
    {
      "product": "C=C(O)CC(=[NH2+])[SiH3]",
      "barrier": 72.0,
      "reaction_energy": 10.7,
      "error": 0.6,
      "type": "[1,3] hydrogen shift"
    },
    {
      "product": "CC(C)=[OH+].N#C[SiH3]",
      "barrier": 92.2,
      "reaction_energy": 0.3,
      "error": 0.5
    }
  ]
}

* * *

{
  "reactant": "CC[C@@H]1N[C@@H]1F.S=C1CP1",
  "reactions_kcal_mol": [
    {
      "product": "CCC1C(F)[NH+]1P1CC1[S-]",
      "barrier": 21.7,
      "reaction_energy": -5.4,
      "error": 0.7,
      "type": "addition"
    },
    {
      "product": "C=C([S-])P[NH+]1C(F)C1CC",
      "barrier": 23.4,
      "reaction_energy": -9.4,
      "error": 2.1
    }
  ]
}

* * *

{
  "reactant": "[NH2+]=C(CC(F)(F)F)Oc1ccccc1",
  "reactions_kcal_mol": [
    {
      "product": "NC(F)(C[C+](F)F)Oc1ccccc1",
      "barrier": 61.2,
      "reaction_energy": 59.2,
      "error": 1.0,
      "type": "[1,3] shift of a group"
    }
  ]
}